Calculated relative energies of isomers, kJ/mol (electronic energies, gas phase; best shapes found)

O=C1CCN[C@@H](CO)[C@@H]1O  0
O[C@@H]1[C@H](O)[C@@H]2CN[C@H]1CO2  40 ± 3
OC[C@@H]1NCC=C(O)[C@H]1O  52 ± 3
C=C[C@H](O)[C@@H](O)C(=N)CO  108 ± 3
O/C=C(\O)CC/N=C/CO  119 ± 3

CC[C@@]1(C)S[C@@]12CC(=O)P2  0
CCC(C)(S)C1=CC(=O)P1  10 ± 3
CCC(C)(S)C(=P)C=C=O  34 ± 3
CCC(C)(S)C1=CC(O)=P1  127 ± 3
CCC(C)(S)/C=C/C1=PO1  131 ± 3

C=CC(=C)OC(C)C(N)=O  0
C=CC(=C)OC(C)C(=N)O  53 ± 3
C[C@@H]1OC2=CCO[C@@]1(N)C2  185 ± 3
C[C@@H]1OC2=CCO[C@]1(N)C2  188 ± 3
C[C@@H]1OC2=CC[C@@]1(N)OC2  249 ± 3

C=C(C=S)NC(=O)Br  0
C=C1SC1NC(=O)Br  59 ± 2
O=C(Br)NC1CC1=S  110 ± 2
C=C([S-])/C=[NH+]/C(=O)Br  117 ± 9
O/C(Br)=N/C1CC1=S  178 ± 2
N=C(Br)OSC1=CC1  312 ± 2

CC(C)(C)C1CONC1=O  0
CC(C)(C)C1CON=C1O  19 ± 3
CC(C)(C)C1=C(O)NOC1  99 ± 3
CC(C)(C)C(=C=O)CON  120 ± 3
CC(C)(C)C1=C([O-])N[OH+]C1  294 ± 3

O=C1C[C@H]([C@@H](O)S)CN1  0
NC[C@@H]1CC(=O)S[C@@H]1O  16 ± 3
NCC(C=S)CC(=O)O  51 ± 3
NCC(C=O)CC(=O)S  73 ± 3
NCC(C=O)CC(O)=S  80 ± 3
NCC(CC=O)C(O)=S  82 ± 3

CC1(N)C=CNC=C1Cl  0
CC1=C(Cl)C=NCC1N  13 ± 3
CC1C(=N)CNC=C1Cl  16 ± 3
C=C1C(Cl)=CNCC1N  24 ± 3
CC1=NCCNC=C1Cl  27 ± 3
C=CN/C(C)=C(/Cl)C=N  53 ± 3
C[C@@]12N[C@@H]1CNC=C2Cl  86 ± 3

CC1C(=O)CN(N)/C1=N/C#N  0
CC1=C(N=C=N)N(N)CC1=O  45 ± 3
CN=C=NC1=CC(=O)CN1N  86 ± 3
CC1C([O-])=CN([NH3+])/C1=N/C#N  228 ± 3

CN1CCN2CSC12C  0
CC1=[N+](C[S-])CCN1C  19 ± 3
C=[N+]1CCN(C)C1(C)[S-]  88 ± 3

FC1=NC(Cl)=C(BS)C1F  0
F[C@@H]1C2=C(Cl)N[C@@]1(F)SB2  142 ± 3
B=C1C(Cl)=[NH+][C@@](F)([S-])[C@@H]1F  281 ± 3